Calculated relative energies of isomers, kcal/mol (gas phase, electronic energies; best shapes found; from a machine-learned potential, ±0.6 kcal/mol)

isomer,energy
BN[C@]1(C(=O)F)C[C@@H]1C,0.0
BNC1=C(F)OC(C)C1,8.9
BN=C=C(F)OC(C)C,47.3

isomer,energy
CC(C)=C(Cl)N(O)CCl,0.0
C/C(Cl)=C(\C)N(O)CCl,0.7
CC(C)/C(Cl)=[N+](\[O-])CCl,3.8

isomer,energy
C=C(C)C#C/C=N/C,0.0
C=NC=C=CC(=C)C,1.2
CN=C=C=C=C(C)C,11.9
CNC=C=C1C=C1C,40.1
CC1=C=C=CN(C)C1,42.2

isomer,energy
NC1=NCN=C(Cl)C1Cl,0.0
NC1=C(Cl)C(Cl)=NCN1,5.3
N[C@H]1N=CN=C(Cl)[C@H]1Cl,12.9
N[C@H]1N2CN=C(Cl)[C@]12Cl,28.6
N[C@H]1N2CN=C(Cl)[C@@]12Cl,29.6
NC1C(Cl)=C(Cl)N2CN12,55.8